Calculated reaction energies (electronic energies, gas phase; products apart; machine-learned potential, ±0.4 kcal/mol)

reaction, reaction energy (kcal/mol)
N[C@H]1N[C@@H](O)O1>>N=CN.O=CO,-10.7
N[C@H]1N[C@@H](O)O1>>N=CO.NC=O,-10.8
N[C@H]1N[C@@H](O)O1>>NC(N)OC=O,-20.3
N[C@H]1N[C@@H](O)O1>>NC(O)NC=O,-21.6